Calculated barriers (electronic energies, gas phase; relative to separate molecules; from a machine-learned potential)

{
 "reactant": "CB/C=C(/C)O.CC(S)SCO",
 "reactions_kcal_mol": [
  {
   "product": "CBC[C@@](C)(O)OCS[C@H](C)S",
   "barrier": 41,
   "error": 1,
   "type": "addition"
  }
 ]
}

* * *

{
 "reactant": "Br[C@@]12N[C@@H]1OO2",
 "reactions_kcal_mol": [
  {
   "product": "O=CNC(=O)Br",
   "barrier": 19,
   "error": 2
  },
  {
   "product": "N=C(Br)/C=[O+]\\[O-]",
   "barrier": 27,
   "error": 1
  },
  {
   "product": "OOC1N=C1Br",
   "barrier": 49,
   "error": 1
  },
  {
   "product": "OOC1(Br)C=N1",
   "barrier": 55,
   "error": 1
  },
  {
   "product": "BrC1N=COO1",
   "barrier": 67,
   "error": 1
  }
 ]
}

* * *

{
 "reactant": "N=C/C(CCO)=N\\CO",
 "reactions_kcal_mol": [
  {
   "product": "C=C(C=N)NCO.C=O",
   "barrier": 30,
   "error": 1,
   "type": "loss of formaldehyde"
  },
  {
   "product": "C=O.N=CC(=N)CCO",
   "barrier": 45,
   "error": 1,
   "type": "loss of formaldehyde"
  },
  {
   "product": "O/C=N/C1(CCO)CN1",
   "barrier": 56,
   "error": 1
  },
  {
   "product": "N=C/C(=C/CO)NCO",
   "barrier": 69,
   "error": 1,
   "type": "[1,3] hydrogen shift"
  },
  {
   "product": "C=NC(=C=N)CCO.O",
   "barrier": 74,
   "error": 1,
   "type": "loss of water"
  }
 ]
}

* * *

{
 "reactant": "ClC1(Cl)NCCO1",
 "reactions_kcal_mol": [
  {
   "product": "Cl.ClC1=NCCO1",
   "barrier": 17,
   "error": 1,
   "type": "loss of hydrogen chloride"
  },
  {
   "product": "O=C(Cl)NCCCl",
   "barrier": 49,
   "error": 1
  },
  {
   "product": "[O-]C(Cl)(Cl)[NH+]1CC1",
   "barrier": 68,
   "error": 1,
   "type": "[1,3] shift of a group"
  },
  {
   "product": "OCCN=C(Cl)Cl",
   "barrier": 71,
   "error": 1
  },
  {
   "product": "C/C=[NH+]\\C([O-])(Cl)Cl",
   "barrier": 76,
   "error": 1
  }
 ]
}

* * *

{
 "reactant": "C#CC(Br)(C#CO)CC",
 "reactions_kcal_mol": [
  {
   "product": "Br.C#CC(=C=C=O)CC",
   "barrier": 34,
   "error": 1,
   "type": "loss of hydrogen bromide"
  },
  {
   "product": "C=C1C(=C=O)C1(Br)CC",
   "barrier": 34,
   "error": 1
  },
  {
   "product": "Br.C#C/C(C#CO)=C/C",
   "barrier": 41,
   "error": 2,
   "type": "loss of hydrogen bromide"
  },
  {
   "product": "C#CC(Br)=C=CO.C=C",
   "barrier": 56,
   "error": 1,
   "type": "loss of ethylene"
  },
  {
   "product": "C#CC(Br)(C=C=O)CC",
   "barrier": 62,
   "error": 1
  }
 ]
}

* * *

{
 "reactant": "NC1=CON1S.S=C=C1NCO1",
 "reactions_kcal_mol": [
  {
   "product": "N=C1C(/C(S)=C2/NCO2)ON1S",
   "barrier": -2,
   "error": 2,
   "type": "addition"
  },
  {
   "product": "N=C1[C@@H]([C@@]2(C=S)NCO2)ON1S",
   "barrier": 20,
   "error": 2,
   "type": "addition"
  }
 ]
}

* * *

{
 "reactant": "BNC=O.C=NC(C)(O)Br",
 "reactions_kcal_mol": [
  {
   "product": "CN(BNC=O)C(C)(O)Br",
   "barrier": 9,
   "error": 1,
   "type": "addition"
  }
 ]
}

* * *

{
 "reactant": "C=C=C(COCC)POC",
 "reactions_kcal_mol": [
  {
   "product": "C=C/C(COCC)=P/OC",
   "barrier": 39,
   "error": 1,
   "type": "[1,3] hydrogen shift"
  },
  {
   "product": "C=CC(=C)POC.CC=O",
   "barrier": 43,
   "error": 1,
   "type": "loss of acetaldehyde"
  },
  {
   "product": "C=CC(=P)COCC.C=O",
   "barrier": 48,
   "error": 1,
   "type": "loss of formaldehyde"
  },
  {
   "product": "C#CC(=P)COCC.CO",
   "barrier": 56,
   "error": 1,
   "type": "loss of methanol"
  },
  {
   "product": "C=C=C1CP1OC.CCO",
   "barrier": 69,
   "error": 2,
   "type": "loss of ethanol"
  }
 ]
}